Calculated relative energies of isomers, kJ/mol (gas phase, electronic energies; best shapes found; from a machine-learned potential, ±3 kJ/mol)

isomer,energy
C/C(=C/CP)COC=O,0
C=C(CCP)COC=O,7
OC1C/C(=C/CP)CO1,19
O=CC/C(=C/CP)CO,50
O/C=C/C(=C/CP)CO,75

isomer,energy
CC(=N)C1(C(N)=O)CN1,0
C/C(N)=C1\CNOC1=N,122
C/C(N)=C(/C#N)CNO,145
CC(=N)C1=C(N)ONC1,146
C=NOC(=N)/C=C(/C)N,147

isomer,energy
O=C=Cc1ccc(F)cc1,0
O=C1C=C2C=CC(F)=CC12,146
O=C1[C@H]2C(F)=CC=C3[C@@H]1[C@H]32,325

isomer,energy
C/N=C(\F)CCF,0
C=C(F)N(C)CF,43
C/C(F)=[N+](/C)[CH-]F,226